Calculated relative energies of isomers, kcal/mol (electronic energies, gas phase; best shapes found; machine-learned potential, ±0.6 kcal/mol)

C[C@H]1C[Si@H]2CC[C@]1(C)C2 < C=C[C@]1(C)C[SiH2]C[C@@H]1C < C=CC[SiH2]C/C(C)=C\C < C=CC[SiH2]C/C(C)=C/C
0.0, 18.0, 30.4, 30.8